Calculated relative energies of isomers, kJ/mol (gas phase, electronic energies; best shapes found; from a machine-learned potential, ±2 kJ/mol)

C[C@@]1(CO)C[C@@H]1S < CC1(COS)CC1 < CC1(C[OH+][S-])CC1
0, 78, 208

---

CC1=NC=CC1(C)C < C=C1NC=CC1(C)C < C=C1N[C]CC1(C)C < C=[C-]/[NH+]=C/C=C(C)C
0, 29, 153, 279

---

C=C/C(C=S)=[NH+]\[S-] < C=C=C(C=S)NS < C#C/C(=C\S)NS
0, 81, 107

---

O[C@H]1[C@H]2SN[C@@H]1SS2 < O[C@@H]1C=NS[C@H]1SS < SS[C@@H]1SN[C@H]2O[C@@H]12 < [C-]#[N+]SC(CO)SS < O[C@@H]1[C]NS[C@H]1SS
0, 6, 82, 124, 156